Computed reactions and barriers (gas phase, no zero-point energy; products apart; closed-shell steps only; ±2 kJ/mol)

CC(Cl)[CH2:3][NH:2][O:1]C>>CC(Cl)[CH:3]=[NH:2].C[OH:1]
broken O1–N2, C3–H4; formed O1–H4
activation energy 249 kJ/mol   ΔE = -79 kJ/mol

CONC[CH:1]([CH3:2])[Cl:3]>>CONC[CH2:1][CH2:2][Cl:3]
broken C1–Cl3, C2–H4; formed C1–H4, C2–Cl3
activation energy 327 kJ/mol   ΔE = 10 kJ/mol

C[O:1][NH:2][CH2:3][CH:4](C)Cl>>C[O:1][CH2:3][NH:2][CH:4](C)Cl
broken O1–N2, C3–C4; formed O1–C3, N2–C4
activation energy 366 kJ/mol   ΔE = -131 kJ/mol